Lowest calculated barriers found (gas phase, no zero-point energy; relative to separate molecules; products apart, ions in contact; closed-shell steps only)

C[C@]12N[C@H]1[C@H]2N
* C/C(C=N)=C\N, reaction energy -217 ± 2 kJ/mol, barrier 122 ± 2 kJ/mol
* CC(=N)/C=C/N, reaction energy -217 ± 2 kJ/mol, barrier 143 ± 9 kJ/mol
* C[C-]1[NH2+]C1C=N, reaction energy 79 ± 2 kJ/mol, barrier 175 ± 2 kJ/mol

* * *

C=C(C)CCB(C)C=O
* CB(C=O)CC1(C)CC1, reaction energy 28 ± 3 kJ/mol, barrier 81 ± 3 kJ/mol
* C=C1CCB(C)COC1, reaction energy -14 ± 3 kJ/mol, barrier 179 ± 3 kJ/mol
* C=C(C)CCB1OC1C, reaction energy -59 ± 3 kJ/mol, barrier 213 ± 3 kJ/mol

* * *

C1=C[C@H]([C@H]2CO2)OOC1
* O=C/C=C\[C@@H](O)[C@H]1CO1, reaction energy -235 ± 2 kJ/mol, barrier 183 ± 9 kJ/mol
* O=C(C/C=C\O)C1CO1, reaction energy -268 ± 2 kJ/mol, barrier 243 ± 2 kJ/mol
* OC/C=C1\C=CCOO1, reaction energy -64 ± 2 kJ/mol, barrier 256 ± 2 kJ/mol

* * *

C=CC1=C(NS)CC(C)OC1
* C/C=C1/COC(C)C/C1=N\S, reaction energy -21 ± 3 kJ/mol, barrier 125 ± 3 kJ/mol
* C/C=C1\COC(C)C\C1=[NH+]\[S-], reaction energy -1 ± 3 kJ/mol, barrier 170 ± 9 kJ/mol
* CC1CC(=N)/C(=C\CS)CO1, reaction energy -47 ± 3 kJ/mol, barrier 176 ± 3 kJ/mol
* CC1CC2=C(CCSN2)CO1, reaction energy -75 ± 3 kJ/mol, barrier 199 ± 9 kJ/mol
* C[C@H]1C[C@@]2(NS)CC=C2CO1, reaction energy 63 ± 3 kJ/mol, barrier 220 ± 3 kJ/mol

* * *

OOCC(F)(Cl)OF
* OOCC(F)(F)OCl, reaction energy -193 ± 2 kJ/mol, barrier 141 ± 3 kJ/mol

* * *

NC1=NCSC1.NCC[SiH3]
* NCC[SiH2]N1CSCC1N, reaction energy -107 ± 3 kJ/mol, barrier 194 ± 3 kJ/mol
* NCC[SiH2]NC1=NCSC1.[H][H], reaction energy -55 ± 3 kJ/mol, barrier 216 ± 3 kJ/mol

* * *

CC(C)(O)C1CO1
* CC(C)(O)CC=O, reaction energy -90 ± 1 kJ/mol, barrier 248 ± 8 kJ/mol
* CC(=O)C(C)(C)O, reaction energy -116 ± 1 kJ/mol, barrier 264 ± 8 kJ/mol
* CC1(C)OCC1O, reaction energy -6 ± 1 kJ/mol, barrier 300 ± 1 kJ/mol
* C=C(C)C1CO1.O, reaction energy 74 ± 1 kJ/mol, barrier 306 ± 1 kJ/mol
* CC(C)=C1CO1.O, reaction energy 100 ± 1 kJ/mol, barrier 349 ± 1 kJ/mol
* C.CC(=O)C1CO1, reaction energy 48 ± 1 kJ/mol, barrier 374 ± 2 kJ/mol
* C1CO1.CC(C)=O, reaction energy 67 ± 1 kJ/mol, barrier 397 ± 1 kJ/mol

* * *

C=CCC(=O)Cl.SC1CO1
* O=C(Cl)CC1CC1.O=CS, reaction energy -104 ± 3 kJ/mol, barrier 156 ± 3 kJ/mol
* C[C@H](CC(=O)Cl)S[C@@H]1CO1, reaction energy -110 ± 3 kJ/mol, barrier 180 ± 3 kJ/mol
* O=C(Cl)CCCSC1CO1, reaction energy -106 ± 3 kJ/mol, barrier 250 ± 3 kJ/mol
* CCCC(=O)Cl.SC1[C]O1, reaction energy 130 ± 3 kJ/mol, barrier 269 ± 9 kJ/mol

* * *

BCC(C)CO.N#COC1CC1
* BCC(C)COC(=N)OC1CC1, reaction energy -118 ± 4 kJ/mol, barrier 191 ± 4 kJ/mol

* * *

C=C/C(=C(\S)ON)[C@H]1O[C@@H]1N
* C/C=C(\C(=S)ON)[C@H]1O[C@@H]1N, reaction energy -54 ± 3 kJ/mol, barrier 106 ± 3 kJ/mol
* C=C/C(=C(\S)ON)C(O)C=N, reaction energy -38 ± 3 kJ/mol, barrier 159 ± 3 kJ/mol
* C=C/C(=C/C(N)=O)C(S)ON, reaction energy -150 ± 3 kJ/mol, barrier 194 ± 3 kJ/mol

* * *

C=C[C@H](C)[C@@H](Br)N=C
* C/C=C/CC/N=C/Br, reaction energy -1 ± 2 kJ/mol, barrier 142 ± 2 kJ/mol
* Br.C=C/C(C)=C\N=C, reaction energy 58 ± 2 kJ/mol, barrier 156 ± 2 kJ/mol
* C/C=C\CC/N=C/Br, reaction energy 5 ± 2 kJ/mol, barrier 190 ± 2 kJ/mol
* C/N=C\Br.C=CC=C, reaction energy 85 ± 2 kJ/mol, barrier 233 ± 2 kJ/mol
* CC1=CCCNC1Br, reaction energy -103 ± 2 kJ/mol, barrier 249 ± 2 kJ/mol
* CC1CCCN=C1Br, reaction energy -100 ± 2 kJ/mol, barrier 297 ± 2 kJ/mol

* * *

C=CCCO[O-]
* C=C[CH-]COO, reaction energy 24 ± 1 kJ/mol, barrier 47 ± 1 kJ/mol
* [CH2-]C1CCOO1, reaction energy 54 ± 1 kJ/mol, barrier 64 ± 1 kJ/mol
* [CH-]1CCOOC1, reaction energy 77 ± 1 kJ/mol, barrier 84 ± 1 kJ/mol
* C=CCC=O.[OH-], reaction energy -238 ± 1 kJ/mol, barrier 138 ± 1 kJ/mol
* C1OO1.C=C[CH2-], reaction energy 140 ± 1 kJ/mol, barrier 182 ± 1 kJ/mol